CS(=O)(=O)CC(=O)F with 11 partners: lowest calculated barriers found (gas phase, no zero-point energy; relative to separate molecules; products apart, ions in contact; closed-shell steps only)

hydrogen bromide: CS(=O)(=O)CC(O)(F)Br, barrier 137 ± 3 kJ/mol, ΔE -2 ± 3 kJ/mol
silane: CS(=O)(=O)CC(F)O[SiH3], barrier 160 ± 3 kJ/mol, ΔE -145 ± 3 kJ/mol
boron trifluoride: CS(=O)(=[OH+])/C=C(\F)O[B-](F)(F)F, barrier 214 ± 4 kJ/mol, ΔE 81 ± 4 kJ/mol
N,N-dimethylvinylamine: C=S(=O)([O-])CC(=O)F.CC=[N+](C)C, barrier 132 ± 4 kJ/mol, ΔE 120 ± 4 kJ/mol
pyrrole: CS(=O)(=O)CC(O)(F)n1cccc1, barrier 207 ± 4 kJ/mol, ΔE -43 ± 4 kJ/mol
2-methoxybutadiene: C=CC(CO/C(F)=C\S(C)(=O)=O)OC, barrier 259 ± 4 kJ/mol, ΔE 65 ± 4 kJ/mol
formaldehyde oxide: CS(=O)(=O)CC1(F)OCOO1, barrier -26 ± 3 kJ/mol, ΔE -205 ± 3 kJ/mol
ozone: CS(=O)(=O)C(OOO)C(=O)F, barrier 145 ± 9 kJ/mol, ΔE -155 ± 3 kJ/mol
phosphaethene: CPO/C(F)=C\S(C)(=O)=O, barrier 119 ± 3 kJ/mol, ΔE -62 ± 3 kJ/mol
hydrogen sulfide: CS(=O)(O)(S)CC(=O)F, barrier 190 ± 3 kJ/mol, ΔE 188 ± 3 kJ/mol
trimethylamine: CF.CN(C)C(=O)CS(C)(=O)=O, barrier 272 ± 4 kJ/mol, ΔE -31 ± 4 kJ/mol